Loss of carbon monoxide, calculated (gas phase, electronic energies; products apart, ions in contact; closed-shell steps only)

(reaction energy, barrier; kcal/mol)
- C=C1CC(=O)[SiH]1C → C=C1C[SiH]1C.[C-]#[O+]: 17.9 ± 0.5, 43.6 ± 0.5
- C=C[CH+]C=O → C=C[CH2+].[C-]#[O+]: -8.8 ± 0.2, 62.5 ± 0.2
- C=C(C)N[C@H]1[C@@H](C)N1C=O → C=C(C)N[C@@H]1N[C@@H]1C.[C-]#[O+]: 8.2 ± 0.7, 75.9 ± 0.7
- CC(=O)NCC(=O)OC(=O)CF → CC(=O)NCC(=O)OCF.[C-]#[O+]: 3.6 ± 0.8, 83.0 ± 0.9
- COCC(=O)OC(=O)CC1CCC1 → COCC(=O)OCC1CCC1.[C-]#[O+]: 11.3 ± 0.5, 87.1 ± 0.6
- O=C(COC(F)(F)F)OC(=O)CC1CO1 → O=C(COC(F)(F)F)OCC1CO1.[C-]#[O+]: 11.8 ± 1.1, 89.6 ± 1.1
- CCCC(=O)OC(=O)CC(C)C → CCCC(=O)OCC(C)C.[C-]#[O+]: 12.1 ± 0.5, 91.2 ± 0.5
- O=C(O)CCC(=O)OC(=O)CC1CO1 → O=C(O)CCC(=O)OCC1CO1.[C-]#[O+]: 12.8 ± 0.6, 93.0 ± 0.6
- CCCC(=O)OC(=O)CCOC → CCCC(=O)OCCOC.[C-]#[O+]: 12.9 ± 0.5, 94.0 ± 0.5
- C[Si](C)(C)CC(=O)OC(=O)CC=O → C[Si](C)(C)COC(=O)CC=O.[C-]#[O+]: 19.9 ± 0.9, 94.9 ± 0.9
- CC#CCC(=O)OC(=O)C[Si](C)(C)C → CC#CCC(=O)OC[Si](C)(C)C.[C-]#[O+]: 19.3 ± 1.0, 98.3 ± 1.0
- COC(=O)CC(=O)OC(=O)CCCO → COCC(=O)OC(=O)CCCO.[C-]#[O+]: 27.4 ± 0.6, 108.3 ± 0.6